Easiest calculated reactions found for CC(=O)CCN, by partner (gas phase, electronic energies; reactants and products apart; closed-shell steps only; machine-learned potential, ±0.7 kcal/mol)

barrier and reaction energy in kcal/mol
hydroxylamine → CC(O)(CCN)ON   32.4   -10.8
1-methoxybutadiene → COC=C=CCC(C)(O)CCN   52.1   +8.4
pyridine → C=C(CCN)OC1C=CC=CN1   36.8   +22.4
cyclopentadiene → C[C@@]1(CCN)O[C@H]2C=C[C@@H]1C2   29.8   -2.1
phosphaethene → CC1(O)CCNCP1   19.7   -22.7
acetic acid → CC(=O)CCNC(C)=O.O   41.7   -6.2
imidazole → C[C@@](O)(CCN)[C@@H]1C=NC=N1   40.2   +5.7
methanethiol → CSC(C)(O)CCN   38.0   -13.0
nitrone → CC(=O)CCNCN(C)O   23.5   -17.1
N,N-dimethylvinylamine → CC(=O)CCNCCN(C)C   56.7   -12.0